Easiest reactions found, calculated (gas phase, no zero-point energy; relative to the pair in contact; products in contact; machine-learned potential, ±4 kJ/mol)

reaction, barrier, reaction energy (kJ/mol)
C=[N+]([O-])[O-].CC(=O)/C=C/[Si](C)(C)C -> C/C([O-])=C\C(C[N+](=O)[O-])[Si](C)(C)C | 55 | -6
C=[N+]([O-])[O-].CC(=O)/C=C/[Si](C)(C)C -> C=C([O-])/C=C/[Si](C)(C)C.C=[N+]([O-])O | 105 | 103